Calculated reactions and barriers (gas phase, no zero-point energy; products apart; machine-learned potential)

C1=NC(=[CH2:1])[CH2:2][O:3]1 → C(N=C1[CH2:1][CH2:2]1)=[O:3] ([1,5] shift of a group): broken C2–O3; formed C1–C2; Ea = 53.5 ± 0.4 kcal/mol   ΔE = 26.6 ± 0.5 kcal/mol

C=C1[CH2:1][O:2]C=[N:3]1 → C=C1[CH2:1][N:3]1C=[O:2] ([1,3] shift of a group): broken C1–O2; formed C1–N3; Ea = 62.7 ± 0.4 kcal/mol   ΔE = 29.3 ± 0.4 kcal/mol

C=C1C[O:1][CH:2]=N1 → C=C(C[OH:1])[N+]#[C-:2] (rearrangement): broken O1–C2, C2–H3; formed O1–H3; Ea = 74.5 ± 0.4 kcal/mol   ΔE = 22.9 ± 0.5 kcal/mol

C1=NC(=[CH2:1])[CH2:2]O1 → c1nc([CH3:1])[cH:2]o1 ([1,3] hydrogen shift): broken C2–H3; formed C1–H3; Ea = 80.7 ± 0.4 kcal/mol   ΔE = -14.3 ± 0.4 kcal/mol

* * *

CC(CC[SiH3:1])[N:2](C)[SH:3] → CC1CC[SiH2:1][N:2]1C.[SH2:3] (loss of hydrogen sulfide): broken Si1–H4, N2–S3; formed Si1–N2, S3–H4; Ea = 54.6 ± 0.6 kcal/mol   ΔE = -24.4 ± 0.6 kcal/mol

CC(CC[SiH3:1])[N:2](C)[SH:3] → CC(CC[SiH2:1][SH:3])[NH:2]C (rearrangement): broken Si1–H4, N2–S3; formed Si1–S3, N2–H4; Ea = 57.0 ± 0.6 kcal/mol   ΔE = -33.2 ± 0.6 kcal/mol

CC(C[CH2:1][SiH3:2])[N:3](C)[SH:4] → CC(C[CH2:1][SH:4])[N:3](C)[SiH3:2] (rearrangement): broken C1–Si2, N3–S4; formed C1–S4, Si2–N3; Ea = 64.6 ± 2.1 kcal/mol   ΔE = -18.2 ± 0.6 kcal/mol

C[CH:1]([CH2:2]C[SiH3])[N:3](C)S → C/[CH:1]=[CH:2]/C[SiH3].C[NH:3]S (fragmentation): broken C1–N3, C2–H4; formed N3–H4; Ea = 76.7 ± 0.6 kcal/mol   ΔE = 20.0 ± 0.6 kcal/mol

CC(C[CH2:1][SiH3:2])N(S)[CH3:3] → CC(C[CH3:1])N(S)[CH2:3][SiH3:2] (rearrangement): broken C1–Si2, C3–H4; formed C1–H4, Si2–C3; Ea = 91.7 ± 0.6 kcal/mol   ΔE = 3.9 ± 0.6 kcal/mol

* * *

CC=[C:1]=C(/C(Cl)=N/C)[O:2][CH2:3][SH:4] → C/C=[CH:1]/C(/C(Cl)=N/C)=[O:2].[CH2:3]=[S:4] (fragmentation): broken O2–C3, S4–H5; formed C1–H5; Ea = 30.9 ± 0.8 kcal/mol   ΔE = -8.3 ± 0.8 kcal/mol

CC=C=C(/C(Cl)=N/C)[O:1][CH2:2][SH:3] → CC=C=C(/C(Cl)=N/C)[OH:1].[CH2:2]=[S:3] (fragmentation): broken O1–C2, S3–H4; formed O1–H4; Ea = 43.1 ± 0.8 kcal/mol   ΔE = 12.6 ± 0.8 kcal/mol

CC=[C:1]=[C:2](OC[SH:3])/C(Cl)=N/C → C/C=[C:1]1\[CH:2](/C(Cl)=N/C)OC[S:3]1 (rearrangement): broken S3–H4; formed C1–S3, C2–H4; Ea = 50.8 ± 0.8 kcal/mol   ΔE = -30.6 ± 0.8 kcal/mol

C/N=C(\Cl)C(OC[SH:3])=[C:2]=[CH:1]C → C/N=C(\Cl)C1=[C:2]([CH2:1]C)[S:3]CO1 (rearrangement): broken S3–H4; formed C1–H4, C2–S3; Ea = 56.5 ± 0.8 kcal/mol   ΔE = -33.5 ± 0.8 kcal/mol